Computed reactions, easiest found (electronic energies, gas phase; reactants and products apart; closed-shell steps only; from a machine-learned potential)

reactant: C#COC(Br)(CC)OC
product: C/C=C(/Br)OC.C=C=O
barrier: 33.4 ± 0.6 kcal/mol
reaction energy: -10.0 ± 0.6 kcal/mol

reactant: C#COC(Br)(CC)OC
product: C/C=C(\Br)OC.C=C=O
barrier: 34.0 ± 0.6 kcal/mol
reaction energy: -9.9 ± 0.6 kcal/mol

reactant: C#COC(Br)(CC)OC
product: CCC(Br)(C=C=O)OC
barrier: 47.2 ± 0.6 kcal/mol
reaction energy: -36.0 ± 0.6 kcal/mol

reactant: C#COC(Br)(CC)OC
product: C#CO.C/C=C(/Br)OC
barrier: 49.5 ± 0.6 kcal/mol
reaction energy: 23.6 ± 0.6 kcal/mol

reactant: C#COC(Br)(CC)OC
product: COC1(Br)CCC[C]O1
barrier: 62.7 ± 0.6 kcal/mol
reaction energy: 6.9 ± 0.6 kcal/mol

reactant: C#COC(Br)(CC)OC
product: CC=C=O.CCC(=O)Br
barrier: 64.7 ± 0.7 kcal/mol
reaction energy: -39.5 ± 0.6 kcal/mol

reactant: C#COC(Br)(CC)OC
product: C#COC(C)(CBr)OC
barrier: 68.2 ± 0.7 kcal/mol
reaction energy: 0.0 ± 0.6 kcal/mol


reactant: C=C(C)C(C)(C)N
product: C=C(C)C(=C)C.N
barrier: 72.4 ± 0.5 kcal/mol
reaction energy: 12.1 ± 0.5 kcal/mol

reactant: C=C(C)C(C)(C)N
product: C=CC.CC(C)=N
barrier: 98.7 ± 0.5 kcal/mol
reaction energy: 16.6 ± 0.5 kcal/mol

reactant: C=C(C)C(C)(C)N
product: C.C=C(C)C(C)=N
barrier: 100.2 ± 0.5 kcal/mol
reaction energy: 10.0 ± 0.5 kcal/mol

reactant: C=C(C)C(C)(C)N
product: C=C(C)C(C)CN
barrier: 113.4 ± 0.5 kcal/mol
reaction energy: 2.3 ± 0.5 kcal/mol

reactant: C=C(C)C(C)(C)N
product: C.C#CC(C)(C)N
barrier: 117.6 ± 0.5 kcal/mol
reaction energy: 33.0 ± 0.5 kcal/mol


reactant: CC1=C(N)OC1.NSC1=CCN1
product: C[C@@]1([C@@]2(SN)CCN2)COC1=N
barrier: 17.1 ± 0.9 kcal/mol
reaction energy: -48.0 ± 0.8 kcal/mol

reactant: CC1=C(N)OC1.NSC1=CCN1
product: CC1=C(NC2(SN)CCN2)OC1
barrier: 41.0 ± 0.8 kcal/mol
reaction energy: -26.1 ± 0.8 kcal/mol


reactant: CP1C=CC(F)N=C1
product: C#N.C/P=C/C=C/F
barrier: 45.0 ± 0.6 kcal/mol
reaction energy: 28.2 ± 0.6 kcal/mol

reactant: CP1C=CC(F)N=C1
product: C.Fc1ccpcn1
barrier: 56.1 ± 0.6 kcal/mol
reaction energy: -7.5 ± 0.6 kcal/mol

reactant: CP1C=CC(F)N=C1
product: CP1[C@@H]2CC(F)=N[C@@H]21
barrier: 63.1 ± 0.6 kcal/mol
reaction energy: -2.3 ± 0.6 kcal/mol

reactant: CP1C=CC(F)N=C1
product: CP1=CC=C(F)NC=1
barrier: 73.0 ± 0.6 kcal/mol
reaction energy: 19.3 ± 0.6 kcal/mol

reactant: CP1C=CC(F)N=C1
product: C#C.C/P=C/N=C/F
barrier: 73.1 ± 0.6 kcal/mol
reaction energy: 61.0 ± 0.6 kcal/mol

reactant: CP1C=CC(F)N=C1
product: CP1C=NC(F)=CC1
barrier: 104.4 ± 2.2 kcal/mol
reaction energy: 0.0 ± 0.6 kcal/mol


reactant: CCCN1BOCS1
product: BOCS/N=C/CC
barrier: 61.6 ± 0.6 kcal/mol
reaction energy: 38.6 ± 0.6 kcal/mol

reactant: CCCN1BOCS1
product: C1CB2OCSN2C1.[H][H]
barrier: 69.2 ± 0.6 kcal/mol
reaction energy: 17.3 ± 0.6 kcal/mol

reactant: CCCN1BOCS1
product: CCCN1[BH2-]OC=[S+]1
barrier: 71.0 ± 0.6 kcal/mol
reaction energy: 35.6 ± 0.6 kcal/mol

reactant: CCCN1BOCS1
product: C=S.CCCNB=O
barrier: 84.0 ± 0.6 kcal/mol
reaction energy: 10.3 ± 0.6 kcal/mol

reactant: CCCN1BOCS1
product: CCCNB1OCS1
barrier: 85.4 ± 2.1 kcal/mol
reaction energy: -25.0 ± 0.6 kcal/mol


reactant: C=C=C(N)CO.N/C=C(/Cl)CN
product: C=C(C(=N)CO)[C@@H](N)[C@@H](Cl)CN
barrier: 37.0 ± 0.9 kcal/mol
reaction energy: -38.8 ± 0.8 kcal/mol